Calculated reactions (gas phase, no zero-point energy; relative to separate molecules; closed-shell steps only; from a machine-learned potential)

reactant: C=C=C1CC1Cl.O=CC1=[PH]=C1
product: C#C[C@]1([C@@H]2P[C@H]2C=O)C[C@H]1Cl
barrier: 17.1 ± 0.8 kcal/mol

reactant: C=C=C1CC1Cl.O=CC1=[PH]=C1
product: C=C=C1C[C@]1(Cl)[C@H]1P/C1=C/O
barrier: 43.4 ± 0.8 kcal/mol

---

reactant: C=CCCCCN=O
product: C=CC.C=CCN=O
barrier: 58.0 ± 0.6 kcal/mol

reactant: C=CCCCCN=O
product: C=CCCC/C=N/O
barrier: 61.8 ± 0.6 kcal/mol

reactant: C=CCCCCN=O
product: O=NC1CCCCC1
barrier: 85.8 ± 0.6 kcal/mol

reactant: C=CCCCCN=O
product: O=NCC1CCCC1
barrier: 101.9 ± 0.6 kcal/mol

---

reactant: C=C(C)C(C)(N)/C(F)=C/N
product: C[C@]1(N)[C@]2(C)C[C@@H](N)[C@]12F
barrier: 63.7 ± 2.1 kcal/mol

reactant: C=C(C)C(C)(N)/C(F)=C/N
product: C=C(C)C(=C)/C(F)=C/N.N
barrier: 71.8 ± 0.7 kcal/mol

reactant: C=C(C)C(C)(N)/C(F)=C/N
product: C=C(C)/C(C)=C(/F)C=N.N
barrier: 72.4 ± 0.8 kcal/mol

reactant: C=C(C)C(C)(N)/C(F)=C/N
product: C=CC.CC(=N)/C(F)=C/N
barrier: 89.3 ± 2.1 kcal/mol